Loss of water: 15 computed examples (gas phase, no zero-point energy; reactants and products apart; closed-shell steps only; from a machine-learned potential)

(barrier, reaction energy; kcal/mol)
O=C1N(CCO)N2CP12>>C=CN1C(=O)P2CN12.O  68.2 ± 0.7  11.9 ± 0.6
C[C@]1(Cl)C(=O)C[C@H]1O>>CC1(Cl)C=CC1=O.O  56.9 ± 0.6  14.9 ± 0.6
CNC(C)(O)N=C=O>>C/N=C(/C)N=C=O.O  51.2 ± 0.6  8.4 ± 0.6
C=NC(CC(C)(O)O)OO>>C=NC(/C=C(\C)O)OO.O  74.9 ± 0.7  23.2 ± 0.7
C[C@H]1NC(C)(O)N[C@@H]1C>>CC1=N[C@H](C)[C@@H](C)N1.O  34.4 ± 0.6  2.4 ± 0.6
CC(O)(O)C(=O)C(=S)CO>>CC(=O)C(=O)C(=S)CO.O  41.4 ± 0.7  10.8 ± 0.7
CN1NC=C1Cl.OC1CC(=S)N1>>CN1NC=C1Cl.O.S=C1CC=N1  39.5 ± 0.8  30.5 ± 0.8
N/C=C(/O)C1CC1>>NC=C=C1CC1.O  88.5 ± 0.5  36.4 ± 0.5
NSNCC(Cl)CO>>C=C(Cl)CNSN.O  75.6 ± 0.6  13.6 ± 0.6
O=C(O)C/C(=C\CF)C1CC1>>O.O=C=C/C(=C\CF)C1CC1  75.6 ± 0.8  34.0 ± 0.8
CC1(O)NC=NN1>>Cc1ncn[nH]1.O  33.7 ± 0.5  -13.9 ± 0.5
CCC[C@](O)(OC)[C@@H](C)Cl>>CCC/C(OC)=C(\C)Cl.O  71.7 ± 0.7  21.9 ± 0.7
COCCC(C)=C=CO>>C#CC(=C)CCOC.O  73.6 ± 0.4  12.8 ± 0.4
O[C@]1(S)CCC[C@@H]([SiH3])C1>>O.[SiH3]C1C=C(S)CCC1  74.9 ± 0.6  14.5 ± 0.6
O=C(O)NC(F)S>>O.O=C=NC(F)S  59.5 ± 0.5  26.0 ± 0.5